[1,3] hydrogen shift, calculated (gas phase, electronic energies; closed-shell steps only; machine-learned potential)

barrier, reaction energy in kJ/mol
CC1=NCC(N)N(N)S1>>C=C1NCC(N)N(N)S1  288 ± 3  61 ± 3
C/C(Br)=N/C(C)(CO)CO>>C=C(Br)NC(C)(CO)CO  301 ± 3  39 ± 3
NCC(=O)SC(=O)C(N)PS>>NCC(=O)SC(=O)C([NH3+])[P-]S  198 ± 3  125 ± 3
PC1=NC1>>P=C1CN1  271 ± 1  3 ± 1
C/C(O)=C\C(C)=C\Cl>>CC(=O)C/C(C)=C/Cl  238 ± 2  -37 ± 2
NC=C=CS>>N=C/C=C\S  208 ± 1  -75 ± 1